Reactions found by calculation (gas phase, electronic energies; products apart; ±2 kJ/mol)

CC(Cl)C([O:3][N:2]=[CH2:1])=[CH2:4]>>CC(Cl)C(=[O:3])[CH3:4].[CH:1]#[N:2]
broken C1–H5, N2–O3; formed C4–H5
activation energy 103 kJ/mol; energy change -162 kJ/mol

C=NOC(=C)[CH:1]([CH3:2])[Cl:3]>>C=NOC(=C)[CH:1]=[CH2:2].[ClH:3]
broken C1–Cl3, C2–H4; formed Cl3–H4
activation energy 224 kJ/mol; energy change +70 kJ/mol

CC(Cl)[C:3]([O:2]N=[CH2:1])=[CH2:4]>>CC(Cl)[C:3]#[CH:4].N([CH3:1])=[O:2]
broken O2–C3, C4–H5; formed C1–H5
activation energy 326 kJ/mol; energy change +194 kJ/mol